Computed barriers for different R in [R]C1NC(=O)NC1=O ([1,3] hydrogen shift) (gas phase, electronic energies; closed-shell steps only; lowest routes found)

R = acetyl: CC(=O)C1NC(=O)NC1=O → CC(=O)C1NC(O)=NC1=O

barrier, reaction energy (kJ/mol)
R = dihydroxyboryl, 224 ± 3, 67 ± 3
R = acetamido, 225 ± 3, 69 ± 3
R = methylthio, 226 ± 3, 71 ± 3
R = acetyl, 226 ± 3, 66 ± 3
R = formyl, 227 ± 3, 67 ± 3
R = 2-oxopropyl, 227 ± 3, 73 ± 3
R = carboxymethyl, 228 ± 3, 73 ± 3
R = dimethylamino, 228 ± 3, 77 ± 3
R = amino, 228 ± 2, 76 ± 2
R = chloromethyl, 228 ± 3, 72 ± 3
R = methoxycarbonyl, 228 ± 3, 68 ± 3
R = fluoromethyl, 228 ± 3, 72 ± 3
R = cyanomethyl, 229 ± 3, 71 ± 3
R = propynyl, 229 ± 3, 73 ± 3
R = ethynyl, 229 ± 3, 72 ± 3
R = difluoromethyl, 229 ± 3, 72 ± 3
R = trimethylsilyl, 229 ± 3, 74 ± 3
R = isopropyl, 230 ± 3, 76 ± 3
R = methyl, 230 ± 2, 76 ± 2
R = hydroxy, 230 ± 2, 74 ± 2
R = 2-thienyl, 230 ± 4, 75 ± 4
R = tert-butyl, 230 ± 3, 76 ± 3
R = silyl, 230 ± 3, 73 ± 2
R = cyano, 230 ± 3, 69 ± 3
R = cyclopropyl, 230 ± 3, 75 ± 3
R = 4-fluorophenyl, 230 ± 4, 75 ± 4
R = 4-pyridyl, 230 ± 4, 74 ± 4
R = H, 231 ± 2, 76 ± 2
R = dimethylphosphino, 231 ± 3, 74 ± 3
R = acetoxy, 231 ± 3, 76 ± 3
R = vinyl, 231 ± 3, 75 ± 3
R = methoxy, 232 ± 3, 77 ± 3
R = trifluoromethyl, 232 ± 3, 73 ± 3
R = trifluoromethoxy, 233 ± 4, 76 ± 4
R = ethyl, 233 ± 3, 76 ± 3
R = aminomethyl, 233 ± 3, 78 ± 3
R = 2-hydroxyethyl, 233 ± 3, 75 ± 3
R = fluoro, 235 ± 2, 80 ± 2
R = methylsulfonyl, 237 ± 3, 70 ± 3
R = methylsulfinyl, 239 ± 3, 71 ± 3
R = carbamoyl, 257 ± 3, 65 ± 3